O=C/C=C/Oc1ccccc1 with 6 partners: lowest computed barriers found (electronic energies, gas phase; relative to separate molecules; machine-learned potential, ±0.9 kcal/mol)

barrier and reaction energy in kcal/mol
methylborane → CBC(C=O)COc1ccccc1   -2.1   -29.7
phosphaethene → C1=CC(Oc2ccccc2)CPO1   11.2   -42.8
nitrone → CN1COC(/C=C/Oc2ccccc2)O1   13.5   -14.2
silane → [SiH3]O/C=C\COc1ccccc1   26.9   -37.4
isoprene → C=C(C)[C@H]1C[C@H](Oc2ccccc2)C=CO1   27.4   -23.9
pyrrole → O/C=C\C(Oc1ccccc1)c1ccc[nH]1   33.2   -15.5